Calculated reactions, lowest barriers found (gas phase, no zero-point energy; products apart; machine-learned potential, ±0.6 kcal/mol)

Reactions of CCC(=C=S)C(=S)Cl
* CCC1=C(Cl)SC1=S, barrier 10.4 kcal/mol   energy change 1.7 kcal/mol  (ring closure (ring of 4))
* C/C=C(/C=S)C(=S)Cl, barrier 60.2 kcal/mol   energy change 3.4 kcal/mol  ([1,3] hydrogen shift)
* CC1SC(Cl)=C1C=S, barrier 61.0 kcal/mol   energy change -0.7 kcal/mol
* C=C.S=C(Cl)C#CS, barrier 62.9 kcal/mol   energy change 48.0 kcal/mol  (loss of ethylene)